Calculated start, saddle point and product (electronic energies, gas phase; ±0.6 kcal/mol)

C[C@H]1[C@@H]2N=C[C@@]1(C)C(=O)N2 → CC1=CN=CC1C.N=C=O (retro-[4+2] cycloaddition)

Reactant (Å):
C 1.627 -0.718 -0.933
C 0.406 0.172 -0.855
C -0.943 -0.445 -1.259
N -1.901 0.672 -0.964
C -1.420 1.182 0.104
C -0.141 0.490 0.567
C 0.717 1.169 1.598
C -0.680 -0.897 0.964
O -0.766 -1.366 2.075
N -1.078 -1.463 -0.226
H 1.849 -0.966 -1.971
H 1.486 -1.646 -0.383
H 2.496 -0.205 -0.523
H 0.566 1.101 -1.403
H -1.064 -0.845 -2.258
H -1.900 1.999 0.631
H 1.023 2.158 1.259
H 1.609 0.580 1.803
H 0.172 1.270 2.535
H -1.819 -2.143 -0.234

Transition state (Å), 47.8 kcal/mol above it:
C 1.581 -0.745 -0.945
C 0.414 0.216 -0.889
C -0.921 -0.179 -1.443
N -1.902 0.617 -0.987
C -1.400 1.141 0.152
C -0.098 0.723 0.443
C 0.755 1.253 1.548
C -0.804 -1.143 1.065
O -0.688 -1.202 2.248
N -1.032 -1.674 -0.058
H 1.789 -1.025 -1.977
H 1.387 -1.651 -0.379
H 2.478 -0.270 -0.547
H 0.676 1.121 -1.460
H -1.051 -0.723 -2.369
H -2.028 1.741 0.795
H 1.192 2.218 1.285
H 1.565 0.563 1.782
H 0.160 1.379 2.451
H -1.837 -2.265 -0.188

Product (Å), at +6.8 kcal/mol:
C 2.204 0.110 -0.452
C 0.792 0.618 -0.744
C -0.198 -0.480 -0.985
N -1.201 -0.454 -0.178
C -1.002 0.666 0.682
C 0.135 1.326 0.409
C 0.715 2.512 1.096
C -2.679 -3.863 0.108
O -2.620 -4.930 0.587
N -2.832 -2.816 -0.470
H 2.611 -0.420 -1.312
H 2.197 -0.567 0.401
H 2.865 0.944 -0.223
H 0.824 1.278 -1.619
H -0.105 -1.252 -1.740
H -1.741 0.884 1.435
H 0.951 3.305 0.386
H 1.642 2.247 1.606
H 0.024 2.911 1.836
H -2.343 -1.928 -0.294

Bond lengths, start to saddle to product (Å; atoms in order): C3-N10 1.46, 2.04, 3.56; C6-C8 1.54, 2.09, 5.91


C=C1CC=C(Cl)CN1 → CC1=NCC(Cl)=CC1 ([1,3] hydrogen shift)

Reactant (Å):
C -0.823 1.325 -1.752
C -0.501 0.398 -0.844
C 0.491 -0.696 -1.121
C 1.256 -1.103 0.103
C 0.893 -0.687 1.310
Cl 1.792 -1.118 2.726
C -0.283 0.190 1.579
N -1.137 0.289 0.400
H -1.552 2.095 -1.539
H -0.383 1.302 -2.737
H 1.183 -0.368 -1.895
H -0.038 -1.568 -1.516
H 2.115 -1.750 -0.012
H -0.861 -0.234 2.401
H 0.084 1.170 1.911
H -1.835 1.008 0.519

Transition state (Å), 58.3 kcal/mol above it:
C -1.327 1.074 -1.667
C -0.488 0.303 -0.791
C 0.719 -0.527 -1.073
C 1.374 -1.036 0.176
C 0.935 -0.687 1.380
Cl 1.728 -1.242 2.818
C -0.260 0.175 1.639
N -1.005 0.417 0.410
H -1.110 2.137 -1.584
H -1.467 0.754 -2.695
H 1.428 0.058 -1.663
H 0.414 -1.355 -1.720
H 2.240 -1.676 0.083
H -0.915 -0.317 2.358
H 0.051 1.125 2.084
H -1.915 1.053 -0.220

Product (Å), at -8.9 kcal/mol:
C -1.352 0.997 -1.668
C -0.559 0.414 -0.537
C 0.696 -0.320 -0.944
C 1.460 -0.876 0.212
C 1.004 -0.706 1.447
Cl 1.852 -1.337 2.820
C -0.253 0.030 1.777
N -0.988 0.573 0.650
H -0.743 1.711 -2.228
H -1.650 0.215 -2.367
H 1.321 0.362 -1.528
H 0.417 -1.119 -1.638
H 2.378 -1.416 0.032
H -0.925 -0.627 2.334
H -0.021 0.856 2.456
H -2.235 1.499 -1.285

Bond lengths, start to saddle to product (Å; atoms in order): N8-H16 1.01, 1.28, 2.48; C1-H16 2.51, 1.56, 1.09